Lowest calculated barriers found (electronic energies, gas phase; reactants and products apart; closed-shell steps only)

Reactions of C=C(C)COC(C)CO

| product | barrier (eV) | reaction energy (eV) | kind |
|---|---|---|---|
| C=C(C)C.CC(=O)CO | 2.16 ± 0.02 | -0.06 ± 0.02 |  |
| C[C@H]1COC[C@H](C)OC1 | 3.22 ± 0.02 | -0.28 ± 0.02 |  |
| C=C(C)CO.C=CCO | 3.23 ± 0.02 | 0.94 ± 0.02 |  |
| C[C@H]1COC[C@@H](C)OC1 | 3.25 ± 0.02 | -0.20 ± 0.02 |  |
| C=C(C)COC(=C)C.O | 3.47 ± 0.02 | 0.35 ± 0.02 | loss of water |
| C[C@H]1OCC(C)(C)[C@@H]1O | 4.06 ± 0.02 | -0.79 ± 0.02 |  |
| C=C(C)COCC.C=O | 4.60 ± 0.02 | 0.99 ± 0.02 | loss of formaldehyde |

Reactions of CN[Si](C)(C)S.NB1CCN1

| product | barrier (eV) | reaction energy (eV) | kind |
|---|---|---|---|
| CN[Si](C)(C)NCCB(N)S | 1.22 ± 0.03 | -0.81 ± 0.03 |  |

Reactions of C/C(OC#N)=C(\C)SC#N

| product | barrier (eV) | reaction energy (eV) | kind |
|---|---|---|---|
| C=C=C(C)OC#N.N=C=S | 2.54 ± 0.03 | 1.28 ± 0.03 |  |

Reactions of C=C=C1NCOC2=C1CCN2

| product | barrier (eV) | reaction energy (eV) | kind |
|---|---|---|---|
| C=C=C(N=C)C1=C(O)NCC1 | 1.51 ± 0.03 | 0.20 ± 0.03 |  |
| C=C=C=C1CCNC1=O.C=N | 1.74 ± 0.03 | 0.78 ± 0.03 | retro-[4+2] cycloaddition |
| C=C=C([NH+]=C)C1=C(O)[N-]CC1 | 3.89 ± 0.04 | 1.79 ± 0.09 |  |